Calculated relative energies of isomers, eV (electronic energies, gas phase; best shapes found; ±0.02 eV)

C=C/C=C/C(C)(C)P < CC/C=C/CC(C)=P < C/C=C\C(C)C(C)=P < C=C/C=C/CC(C)P < C/C=C\CCC(C)=P < C=C(P)C/C=C\CC < C/C=C\[C@@H]1C[C@@]1(C)P
0.00, 0.05, 0.06, 0.08, 0.12, 0.21, 0.35

C/N=N/C(N)=O < C=NNC(=N)O < C/N=N/C(=N)O
0.00, 0.22, 0.51